Calculated relative energies of isomers, kcal/mol (electronic energies, gas phase; best shapes found)

C/C=C1\N=C[SiH2]N1 < CCC1=N[SiH2]C=N1 < CCc1nc[siH][nH]1 < CC=C=N[SiH2]C=N < C/C=C1\[N-][SiH2]C=[NH+]1
0.0, 2.8 ± 0.5, 6.7 ± 0.5, 25.6 ± 0.5, 28.3 ± 0.6

NC1C(=O)C=CC(=O)C1=[N+]([O-])[O-] < NC1=C(N([O-])O)C(=O)C=CC1=O < O=C1C=CC(=O)C(N([O-])[O-])=C[NH2+]1
0.0, 12.5 ± 2.2, 47.8 ± 0.8

C=NC(=C)C(C)F < CC(F)C1=NCC1 < C/C(F)=C1/CCN1
0.0, 2.5 ± 0.5, 8.3 ± 0.5

CCO/C(O)=C/C=N < CCOC(O)=C=CN < CCOC([O-])=C=C[NH3+]
0.0, 23.4 ± 0.6, 43.2 ± 0.6